[1,5] shift of a group, calculated (gas phase, electronic energies; closed-shell steps only; machine-learned potential)

(barrier, reaction energy; kJ/mol)
C=C/C([SiH2]C)=C(/C)CCC → C=C(C)/C(=C\CCC)[SiH2]C: 302 ± 3, -9 ± 3
O=NC(Br)=C=C1OCS1 → Br/C1=N/OSCOC#C1: 162 ± 3, 38 ± 3
C=C=C(C)N=C1CC1 → C=C1CC(=C)C(C)=N1: 131 ± 2, -255 ± 2
CCn1[nH]cnc1=O → CCN1O/C1=N/C=N: 283 ± 2, 261 ± 2
FC(Cl)c1ccccc1 → FC=C1C=CC(Cl)C=C1: 287 ± 9, 112 ± 3
FC(Cl)c1ccc(C(F)(F)F)cc1 → FC(F)=C1C=CC(F)(C(F)Cl)C=C1: 426 ± 4, 174 ± 4
FSN=C=CP=S → N#C/C=P\SSF: 105 ± 2, -100 ± 2
FC(Cl)c1ccco1 → F/C=C1\C=CC(Cl)O1: 219 ± 2, 59 ± 2
C=NC#C[SiH2]SC → CSCN=C=C=[SiH2]: 202 ± 2, 149 ± 2
C/C(F)=C\C1=NC1C → CC(C)(F)/C=C1C=N\1: 424 ± 2, 68 ± 2
CCOC#CC1=C(C)C1(C)C → CCOC(C)=C=C1C(C)=C1C: 368 ± 2, -33 ± 2
C#C/N=C1/[C@@H](Cl)[C@@]12C[C@@H]2C → C[C@H]1CC=C=NC2=C1[C@@H]2Cl: 203 ± 9, -28 ± 3